Calculated reactions and barriers (gas phase, electronic energies; products apart; closed-shell steps only; from a machine-learned potential, ±0.3 kcal/mol)

Cl[CH:1]([Cl:2])[NH2:3] → Cl[CH:1]=[NH:3].[ClH:2] (loss of hydrogen chloride): broken C1–Cl2, N3–H4; formed Cl2–H4; barrier 28.0 kcal/mol   ΔE +10.7 kcal/mol

Cl[CH:1](Cl)[NH2:2] → Cl[C:1](Cl)=[NH:2].[H:3][H:4] (loss of hydrogen): broken C1–H3, N2–H4; formed H3–H4; barrier 111.9 kcal/mol   ΔE +31.1 kcal/mol

* * *

Cl[CH:2]([CH3:1])[Cl:3] → Cl[CH:2]=[CH2:1].[ClH:3] (loss of hydrogen chloride): broken C1–H4, C2–Cl3; formed Cl3–H4; barrier 60.1 kcal/mol   ΔE +19.1 kcal/mol

Cl[CH:1]([Cl:2])[CH3:3] → Cl[CH2:1][CH2:3][Cl:2] (rearrangement): broken C1–Cl2, C3–H4; formed C1–H4, Cl2–C3; barrier 82.5 kcal/mol   ΔE -0.4 kcal/mol